Computed activation energies (gas phase, no zero-point energy; relative to separate molecules; ±0.6 kcal/mol)

C=P.N#CCC1=CCC1
* CPC1CC/C1=C\C#N, Ea = 14 kcal/mol
* CPC1CC/C1=C/C#N, Ea = 16 kcal/mol
* N#CCC1=CCC1CP, Ea = 20 kcal/mol
* N#CCC1(CP)C=CC1, Ea = 21 kcal/mol
* CPN=C=CC1=CCC1, Ea = 24 kcal/mol
* C=PC1(CC#N)CCC1, Ea = 30 kcal/mol
* PCN=C=CC1=CCC1, Ea = 34 kcal/mol

* * *

NOC(CF)CC=O
* O[C@@H]1C[C@H](CF)ON1, Ea = 36 kcal/mol
* C=C(CC=O)ON.F, Ea = 69 kcal/mol
* NOC(/C=C/O)CF, Ea = 71 kcal/mol
* NOCC(F)CC=O, Ea = 75 kcal/mol